Computed reactant, transition state and product (electronic energies, gas phase; machine-learned potential, ±0.7 kcal/mol)

N=C1OCSC2CN=C1C2 → N#CC1=NCC(SCO)C1

18
reactant, positions in Å
N -2.81 0.23 1.05
C -1.77 0.24 0.35
O -1.69 0.85 -0.88
C -0.44 1.38 -1.35
S 0.96 0.30 -1.78
C 1.60 -0.32 -0.16
C 1.15 -1.78 0.01
N -0.31 -1.65 0.21
C -0.50 -0.47 0.65
C 0.77 0.31 0.95
H -3.54 0.77 0.59
H -0.69 1.82 -2.32
H -0.11 2.18 -0.69
H 2.67 -0.15 -0.11
H 1.33 -2.41 -0.86
H 1.63 -2.24 0.88
H 0.69 1.39 0.93
H 1.15 0.01 1.93

18
transition state, 52.7 kcal/mol above the reactant
N -2.93 0.33 1.04
C -1.87 -0.18 0.93
O -1.53 0.95 -0.74
C -0.47 1.54 -1.38
S 0.87 0.34 -1.78
C 1.47 -0.30 -0.17
C 1.14 -1.80 -0.07
N -0.29 -1.84 0.31
C -0.54 -0.70 0.83
C 0.64 0.23 1.00
H -2.71 1.00 0.10
H -0.73 1.90 -2.38
H -0.03 2.37 -0.81
H 2.53 -0.08 -0.07
H 1.27 -2.34 -1.00
H 1.73 -2.28 0.71
H 0.38 1.29 0.96
H 1.14 0.02 1.94

18
product, -11.7 kcal/mol relative to the reactant
N -2.97 -0.28 2.10
C -1.97 -0.56 1.59
O -1.43 1.11 -1.20
C -0.17 1.63 -1.57
S 1.02 0.32 -1.77
C 1.33 -0.33 -0.09
C 0.98 -1.83 -0.06
N -0.40 -1.93 0.43
C -0.69 -0.81 0.98
C 0.41 0.22 1.00
H -2.06 1.83 -1.17
H -0.19 2.10 -2.56
H 0.19 2.37 -0.85
H 2.38 -0.15 0.14
H 1.05 -2.31 -1.03
H 1.62 -2.38 0.64
H 0.05 1.23 0.85
H 0.92 0.19 1.97

Bond lengths, start to saddle to product (Å; atoms in order): N1-H11 1.02, 1.18, 3.99; C2-O3 1.38, 2.04, 3.30; O3-H11 2.37, 1.45, 0.96


C=C1NCOCS1 → C=O.C=[NH+]C(=C)[S-] (retro-[4+2] cycloaddition)

14
reactant, positions in Å
C -0.59 1.12 1.96
C -0.32 0.19 1.05
N -1.22 -0.09 -0.02
C -0.57 -0.11 -1.31
O 0.47 -1.07 -1.44
C 1.55 -0.76 -0.60
S 1.12 -0.84 1.17
H 0.10 1.34 2.76
H -1.52 1.67 1.89
H -1.66 -0.99 0.13
H -1.30 -0.37 -2.07
H -0.16 0.89 -1.50
H 1.91 0.25 -0.81
H 2.33 -1.48 -0.77

14
transition state, 39.6 kcal/mol above the reactant
C -0.50 1.30 1.76
C -0.24 0.10 1.21
N -1.12 -0.34 0.13
C -1.00 0.12 -1.08
O 0.73 -0.93 -1.76
C 1.68 -0.85 -0.97
S 0.99 -1.07 1.46
H 0.16 1.70 2.51
H -1.38 1.86 1.47
H -1.49 -1.27 0.25
H -1.55 -0.36 -1.87
H -0.53 1.07 -1.22
H 2.06 0.12 -0.64
H 2.33 -1.71 -0.80

14
product, 37.9 kcal/mol relative to the reactant
C -0.49 1.32 1.65
C -0.24 0.06 1.26
N -1.10 -0.46 0.20
C -1.29 0.09 -0.94
O 1.00 -0.56 -1.91
C 1.90 -0.75 -1.12
S 0.90 -1.14 1.67
H 0.14 1.78 2.40
H -1.32 1.88 1.26
H -1.34 -1.44 0.33
H -1.80 -0.46 -1.72
H -0.92 1.09 -1.10
H 2.38 0.08 -0.58
H 2.32 -1.75 -0.95

Bond lengths, start to saddle to product (Å; atoms in order): C4-O5 1.42, 2.14, 2.57; C6-S7 1.83, 2.54, 2.99


CSCSSCCCO → CSSCSCCCO

21
reactant, positions in Å
C -0.60 3.47 2.60
S -1.46 3.09 1.07
C -0.17 2.20 0.21
S -0.01 0.54 0.93
S 1.66 -0.18 0.02
C 1.02 -0.95 -1.50
C 0.63 -2.42 -1.34
C -0.54 -2.64 -0.40
O -0.90 -4.01 -0.32
H -0.25 2.56 3.08
H -1.33 3.96 3.25
H 0.23 4.15 2.42
H -0.46 2.13 -0.83
H 0.79 2.72 0.28
H 1.84 -0.86 -2.22
H 0.19 -0.35 -1.86
H 0.36 -2.80 -2.34
H 1.48 -3.00 -0.99
H -0.28 -2.35 0.61
H -1.40 -2.03 -0.70
H -1.20 -4.30 -1.19

21
transition state, 53.5 kcal/mol above the reactant
C -0.60 3.56 2.53
S -1.44 2.84 1.10
C 0.47 1.86 0.12
S -0.38 0.74 1.06
S 1.54 -0.24 0.08
C 0.80 -0.86 -1.46
C 0.49 -2.35 -1.39
C -0.59 -2.69 -0.38
O -0.86 -4.09 -0.34
H 0.26 2.95 2.80
H -1.29 3.61 3.37
H -0.26 4.57 2.28
H 0.25 1.98 -0.93
H 1.24 2.48 0.56
H 1.51 -0.66 -2.26
H -0.11 -0.29 -1.65
H 0.16 -2.67 -2.39
H 1.39 -2.91 -1.16
H -0.26 -2.43 0.62
H -1.50 -2.12 -0.59
H -1.20 -4.35 -1.20

21
product, 0.3 kcal/mol relative to the reactant
C -0.82 3.95 2.27
S -1.44 3.18 0.76
C 0.91 1.36 0.22
S -0.76 1.27 0.95
S 1.55 -0.30 0.06
C 0.57 -0.86 -1.36
C 0.47 -2.38 -1.38
C -0.42 -2.93 -0.28
O -0.54 -4.34 -0.33
H 0.27 4.00 2.26
H -1.16 3.40 3.14
H -1.22 4.96 2.30
H 0.86 1.86 -0.74
H 1.58 1.90 0.88
H 1.04 -0.50 -2.27
H -0.42 -0.42 -1.28
H 0.05 -2.68 -2.35
H 1.46 -2.84 -1.31
H 0.01 -2.70 0.70
H -1.40 -2.44 -0.32
H -1.00 -4.57 -1.14

Changing bonds at start, saddle and product (Å; atoms numbered as listed): S2-C3 1.79, 2.36, 3.02; S4-S5 2.03, 2.37, 2.94; S2-S4 2.94, 2.35, 2.03; C3-S5 3.01, 2.36, 1.79